Computed reactant, transition state and product (electronic energies, gas phase; from a machine-learned potential, ±0.7 kcal/mol)

CC1(/C=C(/N)O)CCSC1 → CC1(C=C=O)CCSC1.N (loss of ammonia)

Start (Å)
C 1.3 1.5 -0.2
C 0.0 0.6 -0.2
C 0.2 -0.5 0.7
C 1.0 -1.5 0.7
N 1.1 -2.7 1.5
O 2.0 -1.5 -0.3
C -1.2 1.5 0.1
C -2.4 0.6 -0.2
S -2.1 -0.3 -1.7
C -0.3 0.1 -1.6
H 1.5 1.9 0.8
H 1.2 2.4 -0.9
H 2.2 0.9 -0.6
H -0.5 -0.5 1.6
H 0.3 -2.7 2.1
H 1.9 -2.7 2.0
H 2.3 -2.5 -0.4
H -1.2 2.4 -0.5
H -1.2 1.8 1.2
H -3.3 1.2 -0.3
H -2.6 -0.1 0.6
H -0.1 0.9 -2.4
H 0.3 -0.7 -1.9

Saddle point (Å), 37.5 kcal/mol above the start
C 1.4 1.6 -0.2
C 0.1 0.7 -0.2
C 0.3 -0.4 0.7
C 0.9 -1.6 0.4
N 1.0 -2.8 1.3
O 1.5 -2.0 -0.7
C -1.2 1.5 0.2
C -2.3 0.6 -0.2
S -1.9 -0.2 -1.7
C -0.2 0.3 -1.7
H 1.5 2.0 0.9
H 1.2 2.5 -0.8
H 2.2 1.1 -0.5
H -0.1 -0.4 1.7
H 0.1 -3.2 1.6
H 1.6 -2.6 2.1
H 1.6 -3.1 0.2
H -1.2 2.4 -0.4
H -1.1 1.8 1.2
H -3.3 1.2 -0.3
H -2.5 -0.1 0.6
H -0.0 1.1 -2.3
H 0.5 -0.5 -2.0

Product (Å), 9.4 kcal/mol from the start
C 1.3 1.9 -0.2
C 0.2 0.9 -0.5
C 0.5 -0.3 0.3
C 0.7 -1.5 -0.2
N 0.9 -3.0 2.5
O 0.8 -2.6 -0.7
C -1.2 1.4 -0.0
C -2.2 0.4 -0.5
S -1.6 -0.1 -2.2
C 0.0 0.6 -2.0
H 1.4 2.1 0.8
H 1.1 2.9 -0.7
H 2.3 1.6 -0.6
H 0.7 -0.3 1.4
H -0.1 -3.2 2.7
H 1.4 -3.3 3.3
H 1.1 -3.6 1.7
H -1.3 2.4 -0.5
H -1.2 1.6 1.0
H -3.2 0.9 -0.6
H -2.3 -0.4 0.1
H 0.1 1.6 -2.5
H 0.8 -0.1 -2.4

Bond lengths, start to saddle to product (Å; atoms in order): C4-N5 1.40, 1.50, 3.09; O6-H17 0.96, 1.36, 2.66; N5-H17 2.25, 1.22, 1.01


C/C=C/CP(Cl)C(C)(C)N → C=C(C)P(Cl)C/C=C/C.N (loss of ammonia)

Start (Å)
C -3.2 1.6 0.6
C -1.7 1.8 0.8
C -0.9 0.9 1.2
C 0.6 1.1 1.3
P 1.7 0.7 -0.1
Cl 0.9 1.9 -1.6
C 1.1 -1.0 -0.7
C 2.1 -1.4 -1.8
C 1.2 -2.0 0.5
N -0.2 -1.1 -1.3
H -3.5 1.8 -0.5
H -3.8 2.3 1.2
H -3.5 0.6 0.9
H -1.3 2.8 0.5
H -1.3 -0.1 1.4
H 0.8 2.2 1.5
H 1.0 0.5 2.2
H 1.8 -2.4 -2.1
H 3.1 -1.5 -1.4
H 2.1 -0.8 -2.6
H 2.2 -1.9 1.0
H 0.4 -1.7 1.2
H 1.1 -3.0 0.1
H -0.9 -0.7 -0.6
H -0.3 -0.5 -2.1

Saddle point (Å), 70.8 kcal/mol above the start
C -3.2 1.4 0.3
C -1.7 1.8 0.5
C -0.8 0.9 1.1
C 0.6 1.3 1.3
P 1.8 0.7 0.0
Cl 1.1 1.9 -1.6
C 1.3 -0.9 -0.5
C 2.1 -1.5 -1.7
C 1.4 -1.9 0.6
N -0.1 -1.0 -1.2
H -3.4 1.5 -0.8
H -3.8 2.1 0.8
H -3.4 0.4 0.7
H -1.4 2.7 0.2
H -1.2 -0.0 1.4
H 0.7 2.4 1.4
H 1.0 0.8 2.2
H 0.4 -1.7 -1.9
H 3.0 -2.0 -1.4
H 2.4 -0.7 -2.4
H 2.3 -1.9 1.1
H 0.6 -1.7 1.4
H 1.2 -2.9 0.3
H -0.8 -1.3 -0.6
H -0.3 -0.1 -1.6

Product (Å), 12.5 kcal/mol from the start
C -2.6 1.6 -0.0
C -1.3 1.9 0.5
C -0.4 1.0 0.9
C 1.0 1.3 1.4
P 2.4 0.9 0.2
Cl 1.8 2.0 -1.4
C 1.9 -0.8 -0.3
C 1.7 -1.2 -1.5
C 1.8 -1.7 0.9
N -1.7 -1.8 -0.9
H -2.8 1.9 -1.1
H -3.4 2.2 0.5
H -2.9 0.6 0.1
H -1.0 3.0 0.4
H -0.7 -0.0 0.9
H 1.1 2.4 1.6
H 1.2 0.8 2.3
H -1.5 -2.7 -1.4
H 1.5 -2.2 -1.8
H 1.7 -0.5 -2.4
H 2.7 -1.7 1.5
H 1.0 -1.6 1.5
H 1.8 -2.8 0.5
H -2.6 -1.4 -1.4
H -1.0 -1.1 -1.2

Bond lengths, start to saddle to product (Å; atoms in order): C7-N10 1.45, 1.53, 3.77; C8-H18 1.09, 1.73, 3.50; N10-H18 2.59, 1.14, 1.01